Isomers, calculated energies in kJ/mol (gas phase, electronic energies; best shapes found; ±3 kJ/mol)

CC(=O)/C=C1/CNC1=O < C/C(O)=C/C(=C=O)C=N < CNC(=O)C#CC(C)=O < CC(=O)C#CCNC=O < CC(O)=C=CCN=C=O < CC(O)=C=C1CNC1=O < CC(O)=C=C1CN=C1O
0, 46, 58, 64, 67, 100, 162

---

C=C1NC(OC)CCN1O < C=CC(N/C(C)=N/O)OC < CO/C=C/CN(O)C(C)=N < C=C(N)N(O)C/C=C/OC
0, 4, 28, 66

---

N/C=C(/N)C(=O)C(N)=O < N=C/C(N)=C(\O)C(N)=O < N=C(O)C(=O)/C(N)=C\N < N=CC(=N)/C(O)=C(/N)O < N=C[C@]1(N)C(=O)[C@]1(N)O
0, 7, 72, 93, 250

---

C=C/C(C)=C(\C)C#N < C=C(C#N)C1(C)CC1 < C=C1C(=N)[C@H]2C[C@@]12C
0, 50, 139

---

C1=C2OCCC2S1 < C=COC(=C)C=S < C=COC1=CSC1 < C[C@H]1OC2=CS[C@H]21
0, 7, 24, 129

---

CC1=C/C(=C\S)C1 < C[C@@]12C[C@@]1(C=S)C2 < CC12CSC=C1C2
0, 45, 67